Computed reactions and barriers (gas phase, electronic energies; products apart; closed-shell steps only; machine-learned potential)

reactant: C[C@H]1C[C@@](C)(N)[N:1]([CH3:2])[NH:3]1
product: C[C@@H](C[C@@](C)(N)[N:1]=[CH2:2])[NH2:3]
bonds: broken N1-N3, C2-H4; formed N3-H4
barrier: 69.2 ± 2.1 kcal/mol
reaction energy: -11.1 ± 0.6 kcal/mol

reactant: C[C@@H]1C[C@:1]([CH3:2])([NH2:3])N(C)N1
product: CC1C[C:1](=[NH:3])N(C)N1.[CH4:2]
bonds: broken C1-C2, N3-H4; formed C2-H4
barrier: 87.1 ± 0.6 kcal/mol
reaction energy: 7.2 ± 0.6 kcal/mol